[R]CC(=O)C=C with hydrogen bromide (addition): computed barriers for 8 substituents R (gas phase, electronic energies; relative to separate molecules; lowest routes found; ±0.6 kcal/mol)

R = fluoro: Br.C=CC(=O)CF → C=CC(O)(Br)CF

| R | barrier relative to R = H (kcal/mol) | reaction energy (kcal/mol) |
|---|---|---|
| H | 0.0 | -8.3 |
| trimethylsilyl | 0.1 | -4.8 |
| isopropenyl | 0.7 | -7.0 |
| phenyl | 0.9 | -8.9 |
| methylthio | 1.6 | -9.2 |
| carboxy | 2.3 | -11.9 |
| fluoro | 3.0 | -10.3 |
| mercapto | 3.9 | -10.4 |
(R = H: 17.5 kcal/mol)